Computed reactions and their energies (electronic energies, gas phase; reactants and products apart; closed-shell steps only)

Reactions of C/C=C(/C)ON=C(C)C

| product | reaction energy (kJ/mol) | kind |
|---|---|---|
| C=C(C)N1OC1(C)CC | 58 ± 3 |  |
| C=C1ONC(C)(C)C1C | -16 ± 3 |  |
| C=C=CC.CC(C)N=O | 208 ± 3 |  |
| C=C=CC.CC(C)=NO | 132 ± 3 |  |


Reactions of C/C=C(/C)C(C)(F)SCC

| product | reaction energy (kJ/mol) | kind |
|---|---|---|
| C=C/C(C)=C(\C)SCC.F | 44 ± 3 | loss of hydrogen fluoride |
| C/C=C(/C)C(C)=S.CCF | 77 ± 3 |  |
| C.C=C/C(C)=C(/F)SCC | 72 ± 3 | loss of methane |


Reactions of BrCC1=CC1.OC#CNO

| product | reaction energy (kJ/mol) | kind |
|---|---|---|
| ON=C=C(O)[C@H]1C[C@@H]1CBr | -319 ± 3 | addition |
| OC#CN(O)C1(CBr)CC1 | -202 ± 3 | addition |
| OC#CNOC1(CBr)CC1 | -187 ± 3 | addition |


Reactions of C=C(C)C#CS.NNC1C=CC1

| product | reaction energy (kJ/mol) | kind |
|---|---|---|
| C=C(C)C(=C=S)[C@H]1CC[C@@H]1NN | -190 ± 4 | addition |
| CC1=C=C(S)[C@H]2[C@@H](C1)C[C@@H]2NN | -127 ± 4 | [4+2] cycloaddition |


Reactions of C[BH2-]/[O+]=C(/F)CCC(C)=O

| product | reaction energy (kJ/mol) | kind |
|---|---|---|
| CBOC(F)CCC(C)=O | -156 ± 3 | [1,3] hydrogen shift |
| C[BH2-]/[O+]=C(/F)C/C=C(/C)O | 36 ± 3 | [1,3] hydrogen shift |


Reactions of CC(Cl)=C=N.CS/C(N)=C/O

| product | reaction energy (kJ/mol) | kind |
|---|---|---|
| CS[C@](N)(C=O)[C@](C)(Cl)C=N | -158 ± 3 | addition |


Reactions of C#C/C(=C(/C)O)C(C)C

| product | reaction energy (kJ/mol) | kind |
|---|---|---|
| C=C=C(C(C)=O)C(C)C | -42 ± 2 | [1,5] hydrogen shift |
| C#CC(=C=C)C(C)C.O | 143 ± 2 | loss of water |


Reactions of FC#CC1=C(Br)NC1Br

| product | reaction energy (kJ/mol) | kind |
|---|---|---|
| N=C(Br)/C(C#CF)=C/Br | -73 ± 3 | ring opening |
| N=C(Br)/C(C#CF)=C\Br | -58 ± 3 | ring opening |
| Br.FC#CC1=CN=C1Br | 186 ± 3 | loss of hydrogen bromide |
| FC#CC12[C@H](Br)N1[C@H]2Br | 83 ± 3 |  |
| FC#C[C@]12[C@@H](Br)N1[C@H]2Br | 92 ± 3 |  |
| FC=C=C1C(Br)=NC1Br | -69 ± 3 | [1,5] hydrogen shift |


Reactions of C#CN(O)C=S.NC/C(S)=C/F

| product | reaction energy (kJ/mol) | kind |
|---|---|---|
| C#CN(O)CSC(F)C(=S)CN | -32 ± 4 | addition |
| C#CN(O)CSC(F)/C(S)=C/N | -67 ± 4 | addition |
| N/C=C(\S)C(F)/C=C/N(O)C=S | -254 ± 4 | addition |
| C=C(C(F)/C(S)=C\N)N(O)C=S | -228 ± 4 | addition |
| C#CN(O)C(S)S/C(=C\F)CN | -18 ± 4 | addition |
| C=[C-]/[N+](O)=C\SS/C(=C\F)CN | 35 ± 4 | addition |


Reactions of O=C(F)C1CN1.O=CCl

| product | reaction energy (kJ/mol) | kind |
|---|---|---|
| O=C(F)[C@H]1CN1[C@@H](O)Cl | -34 ± 3 | addition |
| O=C(F)[C@H]1CO[C@H](Cl)N1 | -115 ± 3 |  |
| O=C(F)[C@H]1CN[C@@H](Cl)O1 | -111 ± 3 |  |


Reactions of CS[C@H]1[C@H](O)N1O

| product | reaction energy (kJ/mol) | kind |
|---|---|---|
| CSC(C=O)NO | -73 ± 2 |  |
| CSCC(O)N=O | -36 ± 2 |  |


Reactions of NC1=COC1N

| product | reaction energy (kJ/mol) | kind |
|---|---|---|
| N/C=C(\N)C=O | -146 ± 2 | ring opening |
| C#CN.NC=O | 10 ± 2 | retro-[2+2] cycloaddition |